Easiest reactions found, calculated (gas phase, no zero-point energy; products apart; closed-shell steps only; from a machine-learned potential)

Reactant: C=C(F)O/C=C(/O)CC
Product: CCC(=O)[C@H]1O[C@@]1(C)F
Reaction energy: -61 ± 3 kJ/mol
Barrier: 260 ± 3 kJ/mol

Reactant: C=C(F)O/C=C(/O)CC
Product: C=C(F)OC=C=O.CC
Reaction energy: 121 ± 3 kJ/mol
Barrier: 384 ± 3 kJ/mol

Reactant: C=C1C(=O)C(Cl)=C(F)C1C
Product: C[C@]12C[C@H]1C(=O)C(Cl)=C2F
Reaction energy: 34 ± 3 kJ/mol
Barrier: 282 ± 9 kJ/mol

Reactant: C=C1C(=O)C(Cl)=C(F)C1C
Product: CC1=C(C)C(F)=C(Cl)C1=O
Reaction energy: 12 ± 3 kJ/mol
Barrier: 396 ± 9 kJ/mol

Reactant: C=C1C(=O)C(Cl)=C(F)C1C
Product: C=C1C(O)=C(Cl)[C@]2(F)C[C@H]12
Reaction energy: 85 ± 3 kJ/mol
Barrier: 402 ± 9 kJ/mol

Reactant: C=C1C(=O)C(Cl)=C(F)C1C
Product: C=C=C(O)/C(Cl)=C(/F)C=C
Reaction energy: 204 ± 3 kJ/mol
Barrier: 406 ± 3 kJ/mol

Reactant: C=C1C(=O)C(Cl)=C(F)C1C
Product: C=C1C(=O)C(Cl)=C=C1C.F
Reaction energy: 283 ± 3 kJ/mol
Barrier: 468 ± 3 kJ/mol